Calculated reactions, lowest barriers found (gas phase, no zero-point energy; products apart; closed-shell steps only; ±0.5 kcal/mol)

**C[SiH2]C(C)(C)F**

| product | reaction energy (kcal/mol) | barrier (kcal/mol) | kind |
|---|---|---|---|
| CC(C)[SiH](C)F | -52.7 | 40.0 |  |
| CC(C)(C)[SiH2]F | -41.3 | 43.0 |  |
| C=C(C)[SiH2]C.F | 12.0 | 52.5 | loss of hydrogen fluoride |
| C[SiH]=C(C)C.F | 31.7 | 71.5 | loss of hydrogen fluoride |
| C=[SiH]C(C)(C)F.[H][H] | 58.5 | 92.5 | loss of hydrogen |
| CC(C)=[SiH2].CF | 54.6 | 120.0 | loss of fluoromethane |

---

**C=C(C(=C)C(C)N)C(=O)C#N**

| product | reaction energy (kcal/mol) | barrier (kcal/mol) | kind |
|---|---|---|---|
| C=CC(=C)C(=O)C#N.CC=N | 19.2 | 80.0 |  |

---

**NC1=CC[C@@H]2N[C@@]1(O)O2**

| product | reaction energy (kcal/mol) | barrier (kcal/mol) | kind |
|---|---|---|---|
| N=C(O)/C(N)=C\CC=O | -11.1 | 26.2 |  |
| N=CC/C=C(/N)C(=O)O | -19.2 | 32.0 |  |
| NC1=CCC(N)OC1=O | -31.4 | 42.2 |  |